Addition: 15 computed examples (gas phase, no zero-point energy; relative to separate molecules; closed-shell steps only)

(barrier; kcal/mol)
C1=CC(C2CC2)CC1.F | F[C@@H]1CC[C@@H](C2CC2)C1 | 43.7 ± 0.6
C#CC1C=CCC1.S | C#C[C@@H]1CC[C@@H](S)C1 | 44.6 ± 0.6
[SiH3]C1C=CCC1.c1ccncc1 | [SiH3][C@@H]1CC=C[C@H]1[C@@H]1C=CN=CC1 | 50.5 ± 0.8
Clc1ccc(C2C=CCC2)cc1.F | F[C@@H]1CCC[C@@H]1c1ccc(Cl)cc1 | 44.5 ± 0.9
CNC.FC(F)(F)C1C=CCC1 | CN(C)[C@@H]1CC[C@H](C(F)(F)F)C1 | 43.5 ± 0.8
C=C/C=C/OC.SC1C=CCC1 | C=C[C@@H](COC)[C@H]1C=C(S)CC1 | 43.0 ± 0.8
CP(C)C1C=CCC1.CS | CS[C@@H]1CC[C@@H](P(C)C)C1 | 44.3 ± 0.7
O=COO.OCC1C=CCC1 | OC[C@@H]1CC=C[C@H]1[C@@H](O)OO | 43.3 ± 0.4
CC(=O)O.Fc1ccc(C2C=CCC2)cc1 | CC(=O)O[C@@H]1CC[C@@H](c2ccc(F)cc2)C1 | 36.4 ± 1.1
BO.N#CCC1C=CCC1 | N=C(BO)CC1C=CCC1 | 43.4 ± 0.7
C=P.COC(=O)C1C=CCC1 | COC(=O)C1=CC(CP)CC1 | 21.5 ± 0.8
C1=C[C@@H]([C@H]2CO2)CC1.c1ccoc1 | C1=C[C@@H](C2=C[C@@H]([C@H]3CO3)CC2)OC1 | 52.9 ± 0.5
C=[N+]=[N-].CS(=O)(=O)C1C=CCC1 | C=NN[C@@H]1CC=C[C@H]1S(C)(=O)=O | 56.1 ± 0.9
C=CO.OCC1C=CCC1 | OCC[C@@H]1C=CC[C@H]1CO | 45.6 ± 0.4
CNC.COC1C=CCC1 | CO[C@@H]1CCC[C@H]1N(C)C | 52.4 ± 0.7